Calculated relative energies of isomers, kcal/mol (gas phase, no zero-point energy; best shapes found; machine-learned potential)

| isomer | energy |
|---|---|
| C=CNP(Br)C(=O)F | 0 |
| O=C1NC(CBr)P1F | 1 ± 1 |
| O=C(F)P1NCC1Br | 22 ± 1 |
| O=C(F)P1NC1CBr | 24 ± 1 |
| [O-]/C(F)=P\[NH+]=C/CBr | 25 ± 1 |
| [O-]/C(F)=P/[NH+]=C\CBr | 28 ± 1 |
| O/C(F)=P\N/C=C/Br | 42 ± 1 |
| N=P(=CCBr)C(=O)F | 44 ± 1 |

| isomer | energy |
|---|---|
| NC/C=C\C=C\c1cccs1 | 0 |
| NC[C@@H]1[C@@H]2[C@H](c3cccs3)[C@H]12 | 32 ± 1 |
| C1=C[C@@H]2NC[C@H]3[C@@H]4[C@H]3[C@@H]4[C@H]2S1 | 42 ± 1 |
| NC[C@H]1[C@H]2[C@@H](C=C=CC=S)[C@@H]12 | 83 ± 1 |
| [NH3+]C[C-]1[C@@H]2[C@H](c3cccs3)[C@H]12 | 98 ± 1 |

| isomer | energy |
|---|---|
| CS/C=C(\N)CC=O | 0 |
| C=C(N)/C(=C/O)SC | 4 ± 1 |
| C=C(N)/C(=C\O)SC | 5 ± 1 |
| CSC1=C(N)CC1O | 13 ± 1 |

| isomer | energy |
|---|---|
| CC(=O)NS/C(F)=C/F | 0 |
| CC1=C(F)C(O)(F)SN1 | 2 ± 1 |
| CC(=O)/C(F)=C(/F)SN | 7 ± 1 |
| C/C(O)=N/S/C(F)=C/F | 11 ± 1 |
| CC1(O)NSC(F)=C1F | 12 ± 1 |
| C[C@@]1(O)N=[S+][C-](F)[C@H]1F | 28 ± 1 |

| isomer | energy |
|---|---|
| CC1=C(C=O)CSCC1 | 0 |
| C=C1CCSCC1C=O | 5 ± 1 |
| CC/C(C)=C(/C=O)C=S | 18 ± 1 |
| C=C/C(C)=C(/C=O)CS | 19 ± 1 |
| C=C(C=O)C(C)CC=S | 20 ± 1 |
| CC1CC=[S+]C/C1=C\[O-] | 49 ± 2 |

| isomer | energy |
|---|---|
| CC#CC(=N)COC=O | 0 |
| CC#CC1(OC=O)CN1 | 19 ± 1 |
| CC(=C=C1CN1)OC=O | 32 ± 1 |